Computed reactions, easiest found (gas phase, electronic energies; products apart; ±2 kJ/mol)

reactant: NCCC(Cl)C(N)=S
product: N[C@@]1(S)NCC[C@@H]1Cl
barrier: 150 kJ/mol
reaction energy: 24 kJ/mol

reactant: NCCC(Cl)C(N)=S
product: N=C(S)C(Cl)CCN
barrier: 165 kJ/mol
reaction energy: 53 kJ/mol

reactant: NCCC(Cl)C(N)=S
product: NCC/C(Cl)=C(/N)S
barrier: 243 kJ/mol
reaction energy: 64 kJ/mol

reactant: NCCC(Cl)C(N)=S
product: N=C=S.NCCCCl
barrier: 395 kJ/mol
reaction energy: 76 kJ/mol